Computed reactions, easiest found (gas phase, electronic energies; reactants and products apart; machine-learned potential, ±0.03 eV)

C#CO/C(O)=N\CC=C
- C#CO.C=CCN=C=O: Ea = 1.33 eV, ΔE -0.22 eV

---

C#CC1CC=N1.C=C=NC(N)S
- C=C(/C=C/C1CC=N1)/N=C(/N)S: Ea = 1.10 eV, ΔE -2.83 eV